Calculated reaction energies (gas phase, electronic energies; products apart; from a machine-learned potential, ±1.3 kJ/mol)

**C[C@]12C(=O)[C@H]1COC2=S**
* CC1=CCOC1=S.[C-]#[O+], energy change -108 kJ/mol  (retro-[2+1] cycloaddition)
* C=CC(=O)C1(C)SC1=O, energy change -51 kJ/mol
**C/C=C/OCC(C)O**
* C=C(C)O.CCC=O, energy change +14 kJ/mol
* CC[C@H]1OC[C@H](C)O1, energy change -53 kJ/mol
* CC[C@H]1OC[C@@H](C)O1, energy change -54 kJ/mol
* C=CCO/C=C/C.O, energy change +75 kJ/mol  (loss of water)
* C/C=C/O/C=C/C.O, energy change +63 kJ/mol  (loss of water)
* CC[C@H]1C[C@@H](O)CO1, energy change -56 kJ/mol
* CC[C@H]1OC[C@@]1(C)O, energy change +6 kJ/mol
* C.C/C=C/OCC=O, energy change +67 kJ/mol  (loss of methane)